Computed reactant, transition state and product (gas phase, no zero-point energy; ±0.6 kcal/mol)

CSC(O)C#CCS → C=S.OC=C=CCS

16
reactant, positions in Å
C -0.080 1.671 1.618
S 1.388 2.133 0.666
C 1.612 0.838 -0.628
O 2.889 0.257 -0.509
C 0.546 -0.157 -0.648
C -0.303 -1.014 -0.660
C -1.341 -2.032 -0.709
S -3.024 -1.338 -0.659
H -0.475 0.722 1.266
H 0.198 1.582 2.664
H -0.840 2.439 1.502
H 1.630 1.370 -1.575
H 2.990 -0.032 0.402
H -1.228 -2.654 -1.593
H -1.278 -2.681 0.164
H -2.897 -0.592 -1.761

16
transition state, 37 kcal/mol above the reactant
C -0.151 1.424 1.475
S 1.193 2.066 0.702
C 1.755 0.624 -1.021
O 3.064 0.337 -0.796
C 0.749 -0.301 -0.872
C -0.271 -0.645 -0.194
C -1.380 -1.625 -0.228
S -3.006 -0.814 -0.317
H -0.353 0.213 0.727
H -0.013 0.948 2.440
H -1.122 1.877 1.307
H 1.656 1.375 -1.793
H 3.120 -0.281 -0.061
H -1.259 -2.317 -1.057
H -1.411 -2.198 0.697
H -2.780 -0.174 -1.470

16
product, 19 kcal/mol relative to the reactant
C -0.141 2.377 2.078
S 1.174 2.525 1.163
C 1.660 0.261 -1.380
O 2.974 -0.100 -1.268
C 0.664 -0.229 -0.685
C -0.346 -0.671 0.024
C -1.210 -1.824 -0.384
S -2.940 -1.315 -0.626
H -0.617 -0.167 0.948
H -0.129 1.823 3.011
H -1.090 2.820 1.792
H 1.515 1.023 -2.132
H 3.053 -0.735 -0.551
H -0.831 -2.300 -1.283
H -1.260 -2.569 0.410
H -2.686 -0.411 -1.578

Bond lengths, start to saddle to product (Å; atoms in order): C1–H9 1.09, 1.44, 2.82; S2–C3 1.84, 2.32, 3.44; C6–H9 2.60, 1.26, 1.09


COC(=C=S)NOCBr → COC(=N)C=S.O=CBr

15
reactant, positions in Å
C -0.083 2.408 0.421
O 0.780 1.268 0.508
C 0.530 0.315 -0.426
C 1.510 -0.202 -1.153
S 2.625 -0.831 -2.036
N -0.802 -0.106 -0.590
O -1.269 -0.903 0.522
C -0.516 -2.041 0.722
Br -0.707 -3.329 -0.758
H -1.105 2.138 0.671
H -0.049 2.831 -0.583
H 0.306 3.122 1.139
H -0.898 -0.698 -1.412
H 0.553 -1.846 0.782
H -0.907 -2.530 1.605

15
transition state, 9 kcal/mol above the reactant
C -0.097 2.266 0.684
O 0.971 1.401 0.266
C 0.598 0.445 -0.603
C 1.568 -0.438 -1.028
S 2.556 -1.360 -1.744
N -0.644 0.283 -0.981
O -1.516 -0.892 0.404
C -0.651 -1.832 0.601
Br -0.564 -3.227 -0.974
H -0.901 1.687 1.129
H -0.481 2.831 -0.162
H 0.355 2.930 1.412
H -0.756 -0.489 -1.637
H 0.413 -1.529 0.600
H -0.883 -2.479 1.447

15
product, -57 kcal/mol relative to the reactant
C -0.573 2.020 0.549
O 0.568 1.170 0.416
C 0.627 0.487 -0.737
C 1.833 -0.386 -0.747
S 2.192 -1.419 -1.930
N -0.241 0.602 -1.653
O -1.393 -1.075 1.379
C -1.087 -2.202 1.206
Br -1.206 -3.090 -0.506
H -1.485 1.432 0.481
H -0.571 2.771 -0.238
H -0.479 2.479 1.527
H 0.013 -0.018 -2.421
H 2.469 -0.281 0.128
H -0.700 -2.891 1.960

Changing bonds at start, saddle and product (Å; atoms numbered as listed): N6–O7 1.45, 2.01, 3.65; C8–H14 1.09, 1.11, 4.18; C4–H14 2.71, 2.27, 1.09


C=NNC(=C)/N=N/CCO → C#N.CC(=N)/N=N/CCO (loss of hydrogen cyanide)

20
reactant, positions in Å
C -1.930 -1.629 2.971
N -1.747 -0.439 2.539
N -0.651 -0.102 1.807
C 0.303 -0.904 1.216
C 0.829 -2.074 1.618
N 0.893 -0.391 0.016
N 0.486 0.739 -0.313
C 1.123 1.236 -1.525
C 0.052 1.617 -2.527
O 0.726 2.192 -3.632
H -1.275 -2.469 2.793
H -2.842 -1.786 3.527
H -0.773 0.781 1.339
H 0.591 -2.554 2.549
H 1.576 -2.514 0.977
H 1.680 2.135 -1.254
H 1.805 0.495 -1.940
H -0.510 0.728 -2.823
H -0.642 2.327 -2.069
H 0.078 2.430 -4.296

20
transition state, 34 kcal/mol above the reactant
C -1.963 -1.760 1.908
N -2.093 -0.558 2.013
N -0.222 0.190 2.329
C 0.524 -0.606 1.604
C 0.698 -1.930 2.012
N 0.932 -0.339 0.232
N 0.682 0.825 -0.120
C 1.113 1.115 -1.481
C -0.077 1.584 -2.293
O 0.442 2.051 -3.528
H -0.785 -2.193 1.871
H -2.728 -2.517 1.805
H -0.407 1.054 1.821
H 0.680 -2.141 3.071
H 1.221 -2.615 1.360
H 1.827 1.938 -1.420
H 1.588 0.247 -1.938
H -0.773 0.754 -2.445
H -0.598 2.378 -1.752
H -0.289 2.338 -4.077

20
product, -24 kcal/mol relative to the reactant
C -2.606 -0.367 1.088
N -2.904 -0.209 -0.016
N 0.186 -0.233 2.538
C 0.701 -0.968 1.646
C 1.016 -2.409 1.841
N 1.044 -0.515 0.284
N 0.662 0.645 0.076
C 0.931 1.113 -1.277
C -0.397 1.463 -1.922
O -0.092 2.057 -3.173
H 0.499 -3.006 1.090
H -2.294 -0.506 2.100
H 0.080 0.711 2.153
H 0.725 -2.723 2.837
H 2.084 -2.571 1.698
H 1.528 2.021 -1.191
H 1.469 0.363 -1.854
H -0.999 0.561 -2.042
H -0.945 2.152 -1.276
H -0.915 2.236 -3.630

Bond lengths, start to saddle to product (Å; atoms in order): C1–H11 1.08, 1.26, 4.08; N2–N3 1.36, 2.04, 4.01; C5–H11 2.44, 1.51, 1.09